[1,3] shift of a group: 4 computed examples (gas phase, no zero-point energy; closed-shell steps only)

(reaction energy, barrier; kcal/mol)
- O=C(Br)NP → N=C(Br)OP: 17.3 ± 0.3, 40.5 ± 0.3
- BOC/C(N)=C(/C=C)NO → BOCC(N)(O)C(=N)C=C: -39.6 ± 0.7, 28.8 ± 0.8
- CC(N)OC#CC(C)(C)C → CC(N)C(=C=O)C(C)(C)C: -27.7 ± 0.7, 34.8 ± 0.8
- CC1=C(O)CC(F)O1 → CC(=O)[C@]1(O)C[C@H]1F: 13.5 ± 0.6, 62.9 ± 2.1